Calculated start, saddle point and product (gas phase, no zero-point energy; ±1.4 kJ/mol)

FCBr.[BH4-] → CF.[BH3-]Br

Start (Å)
C -0.74 -1.07 0.76
Br -2.49 -1.77 0.24
F -0.49 -1.46 2.04
H -0.78 0.01 0.67
H -0.02 -1.50 0.08
B 0.77 1.15 -0.91
H 1.38 1.93 -1.64
H 1.57 0.47 -0.27
H 0.06 1.79 -0.13
H 0.06 0.41 -1.59

Saddle point (Å), 66 kJ/mol above the start
C -0.54 -0.89 0.36
Br -2.45 -2.36 0.36
F -0.08 -1.20 1.56
H -1.20 -0.05 0.28
H -0.16 -1.45 -0.47
B 0.75 1.23 -0.60
H 1.93 1.50 -0.76
H 0.76 0.16 0.08
H 0.16 2.05 0.08
H 0.17 0.97 -1.64

Product (Å), -184 kJ/mol from the start
C 0.66 -0.80 1.25
Br -1.63 -0.93 -1.30
F 1.53 -0.79 2.35
H 0.09 0.12 1.24
H -0.00 -1.66 1.35
B -0.74 1.01 -1.48
H 0.45 0.80 -1.60
H 1.24 -0.88 0.34
H -1.02 1.58 -0.45
H -1.25 1.50 -2.45

Changing bonds at start, saddle and product (Å; atoms numbered as listed): C1–Br2 1.95, 2.41, 3.43; B6–H8 1.23, 1.27, 3.28; C1–H8 2.96, 1.70, 1.08; Br2–B6 4.53, 4.91, 2.15